Isomers by computed energy, kcal/mol (electronic energies, gas phase; best shapes found; machine-learned potential, ±0.6 kcal/mol)

S[C@H]1O[C@@H]2CC[C@H]1C2  0.0
OC1CC/C(=C/S)C1  3.9
O[C@@H]1CC[C@H](C=S)C1  5.2
CC(C=S)CCC=O  10.8
CCC(C=S)CC=O  12.9

C[C@@H]1CN=C(O)[C@@H]1O  0.0
CC1CC(=O)N(O)C1  20.2
C[C@@H]1CN2O[C@]2(O)C1  39.5
CC1C=C(O)N(O)C1  42.6
CC(C)/C=C(/O)N=O  54.2
CC(C=C=O)CNO  54.5

C/C=C1/CCC(C)N1C=S  0.0
C[C@@H]1CCC([C@H](C)C=S)=N1  6.9
C=CCC/C(=C/C)NC=S  17.8
C=CCC/C(CC)=N/C=S  23.4
C=CCCC(=C/C)/N=C/S  28.6

C/C=N/C(F)=C(/C)C#N  0.0
C/C(C#N)=C(\F)N1CC1  20.5
CC1=C=NCCN=C1F  31.1

N=NC1CSCC(=S)S1  0.0
N#[N+][CH-]CSCC(=S)S  8.4
C1=C2SNNC(CS1)S2  14.9
C=C(S)SC(C=S)N=N  26.5

FC1=C(NS)COC1=S  0.0
FC1=C(NS)OCC1=S  3.0
O=C/C(NS)=C(/F)C=S  12.1
FC(=C=S)C1(NS)CO1  48.2
FC1=C(S)N(S)C12CO2  53.0